Ring closure (ring of 3), calculated reaction energy and barrier (electronic energies, gas phase)

reaction energy, barrier in eV
- C=C[CH+]CN → C=CC1C[NH2+]1: -0.85 ± 0.02, 0.22 ± 0.02
- C=C[CH+]COC → C=CC1C[O+]1C: 0.02 ± 0.01, 0.39 ± 0.01
- [NH2+]=C/C([O-])=C(\S)C(F)Br → N[C@H]1C(=O)[C@@]1(S)[C@@H](F)Br: 0.58 ± 0.03, 0.75 ± 0.03
- F/C=C1/NS1 → FC1[C-]2N[S+]21: 1.60 ± 0.02, 1.95 ± 0.02